Lowest calculated barriers found (electronic energies, gas phase; products apart, ions in contact)

product, barrier, reaction energy (eV)

Reactions of C=C=C[C@@]1(C)[C@H](C)[C@@H]1F
C=C/C=C(/C)C(F)C=C	2.13 ± 0.09	-0.94 ± 0.03
C=C/C=C(C)\C(F)=C\C	2.19 ± 0.09	-1.20 ± 0.03
C=C/C=C(C)\C(C)=C\F	2.36 ± 0.03	-1.08 ± 0.03
C#CCC(C)/C(C)=C/F	2.71 ± 0.03	-0.32 ± 0.03

* * *

Reactions of CC(C)C(C)(Cl)N(C)C
CC(C)=C(C)N(C)C.Cl	1.19 ± 0.03	+0.98 ± 0.03  (loss of hydrogen chloride)
C=C(C(C)C)[NH+](C)C.[Cl-]	3.27 ± 0.03	+1.29 ± 0.03  (loss of chloride)
C=C(Cl)C(C)C.CNC	3.38 ± 0.03	+1.08 ± 0.03  (loss of dimethylamine)
C/C=C(/C)N(C)C.CCl	3.74 ± 0.03	+1.28 ± 0.03  (loss of chloromethane)
C.CC(C)=C(Cl)N(C)C	5.00 ± 0.09	+0.87 ± 0.03  (loss of methane)